Lowest calculated barriers found (gas phase, electronic energies; products apart; ±0.03 eV)

product, reaction energy, barrier (eV)

From C[C@H](O)C(=O)[C@@](C)(O)P
CC(=P)C(=O)C(C)O.O	0.40	1.94
C[C@H](O)[C@]1(O)P[C@]1(C)O	0.44	2.03
CC(=O)C(=O)C(C)O.P	0.56	2.62
CC(O)=P.CC(O)C=O	0.88	2.70
C/C(O)=C(\O)C(C)(O)P	0.56	3.09
C=CC(=O)C(C)(O)P.O	0.65	3.12
C=C(P)C(=O)C(C)O.O	0.54	3.15